Computed activation energies (electronic energies, gas phase; relative to separate molecules; closed-shell steps only)

{
  "reactant": "CNC1(O)C=C(N)ON1",
  "reactions_kcal_mol": [
    {
      "product": "CNC(=O)/C=C(/N)ON",
      "barrier": 31,
      "error": 1
    },
    {
      "product": "CN.Nc1cc(=O)[nH]o1",
      "barrier": 33,
      "error": 1,
      "type": "loss of methylamine"
    },
    {
      "product": "CN[C@]1(O)N[C@H]1C(N)=O",
      "barrier": 34,
      "error": 2,
      "type": "[1,3] shift of a group"
    },
    {
      "product": "C/N=C(O)/C=C(/N)ON",
      "barrier": 40,
      "error": 1
    },
    {
      "product": "C=C(N)ONC(=O)NC",
      "barrier": 60,
      "error": 1
    },
    {
      "product": "C=N.NC1C=C(O)NO1",
      "barrier": 61,
      "error": 1
    },
    {
      "product": "CNC(O)(C=C=N)NO",
      "barrier": 70,
      "error": 1
    }
  ]
}


{
  "reactant": "C=C=C(OC)/C(CC)=C(\\C)F",
  "reactions_kcal_mol": [
    {
      "product": "C=C/C(OC)=C(/CC)C(=C)F",
      "barrier": 29,
      "error": 1,
      "type": "[1,5] hydrogen shift"
    },
    {
      "product": "C=O.CC#C/C(CC)=C(\\C)F",
      "barrier": 50,
      "error": 1,
      "type": "loss of formaldehyde"
    },
    {
      "product": "C=C=C=C(CC)C(C)F.C=O",
      "barrier": 62,
      "error": 1,
      "type": "loss of formaldehyde"
    },
    {
      "product": "C#C/C(OC)=C(\\CC)C(C)F",
      "barrier": 74,
      "error": 1,
      "type": "[1,5] hydrogen shift"
    }
  ]
}


{
  "reactant": "C=CNC=O.CO/C=C(\\C)Cl",
  "reactions_kcal_mol": [
    {
      "product": "C=C(Cl)[C@H](OC)[C@H](C)NC=O",
      "barrier": 34,
      "error": 1,
      "type": "addition"
    }
  ]
}


{
  "reactant": "CC(=S)[C@H]1CCC[C@@H]1O",
  "reactions_kcal_mol": [
    {
      "product": "C/C(S)=C1/CCCC1O",
      "barrier": 61,
      "error": 1,
      "type": "[1,3] hydrogen shift"
    },
    {
      "product": "C[C@@]1(S)O[C@H]2CCC[C@@H]21",
      "barrier": 68,
      "error": 1
    },
    {
      "product": "CC(=S)C1C=CCC1.O",
      "barrier": 72,
      "error": 1,
      "type": "loss of water"
    },
    {
      "product": "CCCC(C=O)C(C)=S",
      "barrier": 86,
      "error": 1
    }
  ]
}


{
  "reactant": "N=CC(=O)F.PCC/C=C\\S",
  "reactions_kcal_mol": [
    {
      "product": "N[C@H](C(=O)F)[C@@H](C=S)CCP",
      "barrier": 14,
      "error": 1,
      "type": "addition"
    },
    {
      "product": "N[C@H](C(=O)F)[C@@H](S)/C=C/CP",
      "barrier": 25,
      "error": 1,
      "type": "addition"
    },
    {
      "product": "N=C[C@](O)(F)[C@@H](C=S)CCP",
      "barrier": 27,
      "error": 1,
      "type": "addition"
    },
    {
      "product": "O=C(F)CNC(C=S)CCP",
      "barrier": 32,
      "error": 1,
      "type": "addition"
    },
    {
      "product": "N=CC(O)(F)S/C=C\\CCP",
      "barrier": 42,
      "error": 1,
      "type": "addition"
    },
    {
      "product": "N=C[C@](O)(F)[C@@H](S)/C=C/CP",
      "barrier": 42,
      "error": 1,
      "type": "addition"
    },
    {
      "product": "N=C[C@H](F)O[C@H](C=S)CCP",
      "barrier": 44,
      "error": 1,
      "type": "addition"
    }
  ]
}


{
  "reactant": "Cl/C=C1\\C=CN1.OCC1=C(S)C1",
  "reactions_kcal_mol": [
    {
      "product": "OC[C@]12C[C@@]1(S)[C@@H](Cl)C1=C[C@@H]2N1",
      "barrier": 15,
      "error": 1,
      "type": "[4+2] cycloaddition"
    },
    {
      "product": "OC[C@]1([C@H](Cl)[C@H]2C=CN2)CC1=S",
      "barrier": 27,
      "error": 1,
      "type": "addition"
    },
    {
      "product": "SC1=C(COC2C/C(=C\\Cl)N2)C1",
      "barrier": 36,
      "error": 1,
      "type": "addition"
    }
  ]
}


{
  "reactant": "CNC(=O)C(=O)C(C)=O",
  "reactions_kcal_mol": [
    {
      "product": "C/N=C(/O)C(=O)C(C)=O",
      "barrier": 50,
      "error": 1,
      "type": "[1,3] hydrogen shift"
    },
    {
      "product": "C/N=C1\\OC1(O)C(C)=O",
      "barrier": 53,
      "error": 1
    },
    {
      "product": "CC(=O)C1(O)C(=O)N1C",
      "barrier": 56,
      "error": 1
    },
    {
      "product": "C/N=C1\\OC(C)(O)C1=O",
      "barrier": 61,
      "error": 1
    },
    {
      "product": "C=C1OC1(O)C(=O)NC",
      "barrier": 62,
      "error": 1
    },
    {
      "product": "C=C(O)C(=O)C(=O)NC",
      "barrier": 70,
      "error": 1,
      "type": "[1,3] hydrogen shift"
    },
    {
      "product": "CC(=O)C=O.CN=C=O",
      "barrier": 93,
      "error": 1
    }
  ]
}


{
  "reactant": "O=C1O[C@H]2C[C@@H]1O2",
  "reactions_kcal_mol": [
    {
      "product": "O=CCC=O.[C-]#[O+]",
      "barrier": 38,
      "error": 1,
      "type": "loss of carbon monoxide"
    },
    {
      "product": "O=CCC1OC1=O",
      "barrier": 39,
      "error": 1
    },
    {
      "product": "O=C(O)C1C=CO1",
      "barrier": 44,
      "error": 1
    },
    {
      "product": "C=CC(=O)OC=O",
      "barrier": 53,
      "error": 1
    }
  ]
}